Lowest calculated barriers found (gas phase, electronic energies; reactants and products apart; closed-shell steps only; ±0.7 kcal/mol)

Start: C=NO[C@@H]1CCN[C@H]1C

| product | reaction energy (kcal/mol) | barrier (kcal/mol) | kind |
|---|---|---|---|
| C=NO[C@@H]1[CH-]C[NH2+][C@H]1C | 62 | 71 | hydrogen shift |
| C=NO.CC1C=CCN1 | 18 | 73 |  |
| C[C@H]1[C@H]2CCN1N(C)O2 | 15 | 90 |  |

Start: O=C1CC(O)=CC(F)C1=S

| product | reaction energy (kcal/mol) | barrier (kcal/mol) | kind |
|---|---|---|---|
| F.O=C1C=C(O)C=CC1=S | -2 | 44 | loss of hydrogen fluoride |
| O=C1CC(=O)C(=S)C(F)C1 | -8 | 62 | [1,3] hydrogen shift |
| OC1=CC(F)C(=S)C(O)=C1 | -4 | 68 | [1,3] hydrogen shift |
| C=C(O)/C=C(/F)C(=S)C=O | 22 | 70 |  |

Start: C/C(O)=C/C1=CCC1

| product | reaction energy (kcal/mol) | barrier (kcal/mol) | kind |
|---|---|---|---|
| CC(=O)C=C1CCC1 | -9 | 25 | [1,5] hydrogen shift |
| C=CC(=C)/C=C(/C)O | -8 | 35 | ring opening |
| CCC=C=CC(C)=O | -4 | 56 |  |
| CC(O)/C=C1\C=CC1 | 10 | 89 | [1,5] hydrogen shift |

Start: C#CC(=O)CF.C/C(N)=C(\C)P

| product | reaction energy (kcal/mol) | barrier (kcal/mol) | kind |
|---|---|---|---|
| CC(=N)C(C)(P)C=C=C(O)CF | -20 | 12 | addition |
| CC(=[NH2+])C(C)=[PH2]C=C=C([O-])CF | -1 | 12 | addition |
| C=C(C(=O)CF)C(C)(P)C(C)=N | -41 | 32 | addition |
| C#C[C@@H](CF)O[C@](C)(P)C(C)=N | -5 | 46 | addition |